Lowest calculated barriers found (gas phase, electronic energies; products apart; closed-shell steps only; machine-learned potential, ±0.6 kcal/mol)

{"reactant": "CC(=O)NCC(F)CN", "reactions_kcal_mol": [{"product": "CC(=O)NC/C=C/N.F", "barrier": 63.6, "reaction_energy": 14.0, "type": "loss of hydrogen fluoride"}, {"product": "C=C(O)NCC(F)CN", "barrier": 69.7, "reaction_energy": 28.4, "type": "[1,3] hydrogen shift"}, {"product": "C=C([O-])[NH2+]CC(F)CN", "barrier": 77.6, "reaction_energy": 43.6, "type": "[1,3] hydrogen shift"}, {"product": "C[C@]1(O)N[C@@H]1[C@H](F)CN", "barrier": 86.6, "reaction_energy": 37.4}, {"product": "C.NCC(F)CN=C=O", "barrier": 88.9, "reaction_energy": 19.7, "type": "loss of methane"}, {"product": "CC(=O)NC(C)(F)CN", "barrier": 103.4, "reaction_energy": -1.8}, {"product": "C=N.CC(=O)NCCF", "barrier": 113.6, "reaction_energy": 28.1}]}